Computed activation energies (gas phase, no zero-point energy; closed-shell steps only; machine-learned potential)

From N/C(S)=C/CCNO
1. [NH3+]/C([S-])=C/CCNO; barrier 31.2 ± 0.6 kcal/mol
2. NC(=S)CCCNO; barrier 46.2 ± 0.6 kcal/mol
3. N=C(S)CCCNO; barrier 61.0 ± 0.6 kcal/mol
4. C=CC(N)=S.CNO; barrier 62.0 ± 0.6 kcal/mol
5. N=CC/C=C(/N)S.O; barrier 72.5 ± 0.6 kcal/mol

---

From C=C(Cl)N1CC1=S
1. C=C1N=C(Cl)CS1; barrier 26.0 ± 0.5 kcal/mol
2. S=C1CN=C(Cl)C1; barrier 44.7 ± 2.1 kcal/mol
3. C/C(Cl)=N\C=C=S; barrier 45.0 ± 0.6 kcal/mol

---

From CCc1cc(Cl)no1
1. ClC1=CC2(CC2)ON1; barrier 92.5 ± 0.6 kcal/mol
2. C/C=C1\C=C(Cl)NO1; barrier 98.5 ± 0.6 kcal/mol
3. CC=C=C/C(Cl)=N\O; barrier 100.6 ± 0.6 kcal/mol
4. CCC#CC(Cl)N=O; barrier 103.0 ± 2.1 kcal/mol
5. CCC1=C=C(Cl)NO1; barrier 110.4 ± 0.6 kcal/mol
6. C=C.Clc1ccon1; barrier 118.3 ± 0.6 kcal/mol
7. CC=C=CC(Cl)N=O; barrier 130.6 ± 2.1 kcal/mol